Hydrogen transfer between molecules, calculated reaction energy and barrier (gas phase, no zero-point energy; relative to the pair in contact; products in contact; from a machine-learned potential)

reaction energy, barrier in kcal/mol
FC(F)c1ccco1.[OH-]>>FC(F)c1[c-]cco1.O  +1.1 ± 0.6  5.2 ± 0.6
[OH-].c1coc(C2CC2)c1>>O.[c-]1ccoc1C1CC1  +5.1 ± 0.4  6.7 ± 0.4
O=Cc1ccc(Cl)cc1.[O-]O>>O=Cc1[c-]cc(Cl)cc1.OO  +4.7 ± 0.8  7.1 ± 0.8
[OH-].c1coc(C2CC2)c1>>O.c1coc([C-]2CC2)c1  +4.8 ± 0.4  7.9 ± 0.4
[OH-].c1coc(C2CC2)c1>>O.[c-]1coc(C2CC2)c1  +6.7 ± 0.4  9.4 ± 0.4
CC(C)(C)C=O.[OH-]>>CC(C)(C)[C-]=O.O  +8.3 ± 0.3  9.9 ± 0.3